Calculated reactions, lowest barriers found (electronic energies, gas phase; relative to the pair in contact; products in contact; closed-shell steps only; machine-learned potential, ±1.8 kJ/mol)

# C=[N+](C)C.N#N

| product | barrier (kJ/mol) | reaction energy (kJ/mol) |
|---|---|---|
| C[NH+]1CC1.N#N | 432 | +36 |